Partners for CSC=N: lowest computed barriers found (electronic energies, gas phase; relative to separate molecules)

| partner | products | barrier (kJ/mol) | reaction energy (kJ/mol) |
|---|---|---|---|
| methyl vinyl ether | COC(C)/N=C\SC | 216 ± 2 | -85 ± 2 |
| 1,3-butadiene | CSC1CC=CCN1 | 125 ± 2 | -118 ± 2 |
| phenol | CS[C@@H]1N[C@]2(O)C=C[C@H]1C=C2 | 167 ± 3 | +71 ± 3 |
| hydrogen chloride | CSC(N)Cl | 30 ± 2 | -45 ± 2 |
| isoprene | CSC1CC=C(C)CN1 | 128 ± 3 | -120 ± 3 |
| formic acid | CSC(N)OC=O | 32 ± 2 | -39 ± 2 |
| phosphine | CSC(N)P | 158 ± 2 | -61 ± 2 |